Computed reactions, easiest found (gas phase, no zero-point energy; reactants and products apart)

reaction, reaction energy, barrier (kJ/mol)
BCB(O)C#C.C#CBC=C>>BCB(O)C(=C)B(C#C)C=C  -182 ± 3  12 ± 3
BCB(O)C#C.C#CBC=C>>BCB(O)C(=C)C=C=BC=C  -70 ± 3  167 ± 3
C=C(O)/C(=C\C=O)C(C)C>>C=C1OC1(/C=C\O)C(C)C  103 ± 2  132 ± 2
C=C(O)/C(=C\C=O)C(C)C>>CC(C)C1=C(O)CC1C=O  26 ± 2  150 ± 2
C=C(O)/C(=C\C=O)C(C)C>>CC(C)C1=CC(O)CC1=O  -92 ± 2  155 ± 2
C=C(O)/C(=C\C=O)C(C)C>>CC(C)C1=C(O)CC(=O)C1  -90 ± 2  184 ± 2
C=C(O)/C(=C\C=O)C(C)C>>CC(=O)C(/C=C\O)=C(C)C  -32 ± 2  224 ± 2
C=C(O)/C(=C\C=O)C(C)C>>CC(C)[C@]1(C=C=O)C[C@@H]1O  56 ± 2  259 ± 9
C=C(O)/C(=C\C=O)C(C)C>>C=C=O.CC(C)/C=C/C=O  65 ± 2  313 ± 2